Calculated relative energies of isomers, kcal/mol (electronic energies, gas phase; best shapes found; machine-learned potential)

isomer,energy
C=CC(=O)CNCBr,0.0
BrC/C=C1/CCNO1,32.2 ± 0.6
C=CC(=C)ONCBr,47.5 ± 0.6
BrCNOC1=CCC1,58.5 ± 0.6

isomer,energy
CC(C=O)NCBr,0.0
C=N[C@@H](C)[C@@H](O)Br,5.9 ± 0.5
C=N[C@H](Br)[C@@H](C)O,6.7 ± 0.5

isomer,energy
CO/N=C\Cc1ccccc1,0.0
C/[N+]([O-])=C/Cc1ccccc1,0.0
CN(O)/C=C\c1ccccc1,5.8 ± 0.8
C=CN(C)Oc1ccccc1,12.1 ± 0.8
CN1O[C@@H]2C=CC=C[C@@]23C[C@@H]13,35.2 ± 0.8
[CH2-]/[N+](O)=C/Cc1ccccc1,37.9 ± 0.8
[CH]N(C)OCc1ccccc1,43.4 ± 0.8

isomer,energy
CS(=O)[SiH2]OCc1ccc(C#N)cc1,0.0
C[S+](O)[SiH-]OCc1ccc(C#N)cc1,21.2 ± 1.0
[CH2-][S+](O)[SiH2]OCc1ccc(C#N)cc1,22.6 ± 1.0

isomer,energy
CC1(Cl)N=CCO[SiH2]1,0.0
C=C/[N+]([SiH2][O-])=C(/C)Cl,11.1 ± 0.6
C=C(Cl)[SiH2]OCC=N,11.8 ± 0.6

isomer,energy
O=C(Br)CC1BN1,0.0
[OH+]=C(Br)[B-]12CC1N2,32.9 ± 0.6
O[C@@]1(Br)C[C@H]2NB21,44.4 ± 0.5